Calculated reactions, lowest barriers found (electronic energies, gas phase; reactants and products apart; closed-shell steps only)

**CNCC(C)(CF)C(C)(C)C**
* C=C(C)C.CNCC(C)CF, ΔE 18.7 ± 0.8 kcal/mol   barrier 105.0 ± 0.8 kcal/mol

**C1=NCSN=N1.NCC1=C(N)C1**
* NC[C@]12C[C@@]1(N)N1N=CN2CS1, ΔE -41.8 ± 0.9 kcal/mol   barrier 18.1 ± 0.8 kcal/mol

**C#CC(C)(C)C#CS**
* C=C1C(=C=S)C1(C)C, ΔE -10.2 ± 0.6 kcal/mol   barrier 29.1 ± 0.6 kcal/mol
* C#CC(C)(C)C=C=S, ΔE -14.2 ± 0.6 kcal/mol   barrier 45.6 ± 0.6 kcal/mol

**C[C@H](F)[C@H](F)[C@H](C)CN=N**
* C=C[C@@H](F)[C@H](C)F.C=NN, ΔE 23.1 ± 0.7 kcal/mol   barrier 50.9 ± 0.7 kcal/mol
* CC(C)[C@@H](F)[C@H](C)F.N#N, ΔE -55.6 ± 0.7 kcal/mol   barrier 52.1 ± 2.1 kcal/mol
* C=C[C@H](F)[C@H](C)CN=N.F, ΔE 16.0 ± 0.7 kcal/mol   barrier 67.1 ± 0.7 kcal/mol
* C/C=C(\F)C(C)CN=N.F, ΔE 11.9 ± 0.7 kcal/mol   barrier 69.7 ± 0.7 kcal/mol
* C/C(=C\C(C)F)CN=N.F, ΔE 14.7 ± 0.7 kcal/mol   barrier 69.8 ± 0.7 kcal/mol
* C/C(F)=C/C(C)CN=N.F, ΔE 16.4 ± 0.7 kcal/mol   barrier 70.8 ± 0.7 kcal/mol

**C/C=C/OC(C)=C=C=O**
* CC#CC(=O)C(C)C=O, ΔE -7.3 ± 0.4 kcal/mol   barrier 31.9 ± 0.4 kcal/mol
* C#CC.CC(=O)C=C=O, ΔE 8.4 ± 0.4 kcal/mol   barrier 52.4 ± 0.4 kcal/mol
* CC#CC=O.CC=C=O, ΔE 21.1 ± 0.4 kcal/mol   barrier 57.6 ± 0.4 kcal/mol

**CCOCCBr**
* Br.C=COCC, ΔE 16.4 ± 0.5 kcal/mol   barrier 59.9 ± 0.4 kcal/mol
* CCOC(C)Br, ΔE -6.6 ± 0.4 kcal/mol   barrier 60.7 ± 0.4 kcal/mol
* C=C.OCCBr, ΔE 17.6 ± 0.4 kcal/mol   barrier 71.1 ± 0.4 kcal/mol
* C=CBr.CCO, ΔE 18.9 ± 0.4 kcal/mol   barrier 72.4 ± 0.4 kcal/mol
* CC=O.CCBr, ΔE 2.6 ± 0.4 kcal/mol   barrier 89.6 ± 2.1 kcal/mol
* C.C=[O+][CH-]CBr, ΔE 64.3 ± 0.4 kcal/mol   barrier 97.1 ± 0.4 kcal/mol
* C=COCCBr.[H][H], ΔE 34.4 ± 0.4 kcal/mol   barrier 113.2 ± 0.5 kcal/mol

**CC1(C)CC(=C=O)CC1=N**
* CC1(C)[C@H]2C(=C=O)C[C@]21N, ΔE 37.2 ± 0.7 kcal/mol   barrier 82.1 ± 2.1 kcal/mol
* CC(=C=O)CC(C)(C)C#N, ΔE -1.4 ± 0.7 kcal/mol   barrier 92.8 ± 0.7 kcal/mol
* CC(C)CC(=C=O)CC#N, ΔE 1.6 ± 0.7 kcal/mol   barrier 95.5 ± 0.8 kcal/mol

**C=CCC#CO.CCC1=CON1C**
* C=CCC(=C=O)[C@H]1ON(C)[C@@H]1CC, ΔE -57.4 ± 0.9 kcal/mol   barrier 11.2 ± 0.9 kcal/mol

**CC(=O)N(C)N1CC1**
* C/N=C(\C)O.C1=NC1, ΔE 16.4 ± 0.6 kcal/mol   barrier 56.5 ± 0.6 kcal/mol
* C=NCO/C(C)=N/C, ΔE -16.3 ± 0.6 kcal/mol   barrier 61.8 ± 0.6 kcal/mol
* C=C(O)N(C)N1CC1, ΔE 21.4 ± 0.6 kcal/mol   barrier 65.8 ± 0.6 kcal/mol
* C1CN1.C=NC(C)=O, ΔE 5.3 ± 0.6 kcal/mol   barrier 67.8 ± 0.6 kcal/mol
* C=NN1CC1.CC=O, ΔE 30.1 ± 0.6 kcal/mol   barrier 85.1 ± 0.6 kcal/mol

**C=CN(C)C(O)=C(C)C**
* C/C=[N+](/C)C([O-])=C(C)C, ΔE 14.2 ± 0.6 kcal/mol   barrier 28.2 ± 0.6 kcal/mol
* C/C=N\C.CC(C)=C=O, ΔE 16.0 ± 0.6 kcal/mol   barrier 46.3 ± 0.6 kcal/mol

**C=C(C=O)SC.NCOC#CO**
* CSC(C=O)CC(=C=O)OCN, ΔE -51.1 ± 0.8 kcal/mol   barrier 14.9 ± 0.9 kcal/mol
* CSC(C)(C=O)C(=C=O)OCN, ΔE -49.7 ± 0.8 kcal/mol   barrier 15.4 ± 0.8 kcal/mol
* C=C(SC)[C@H]1O[C@H](N)O[C@@H]1[C]O, ΔE -20.4 ± 0.9 kcal/mol   barrier 61.6 ± 0.8 kcal/mol

**C/C(N)=C(/C)CCO**
* C=C(C)C(C)N.C=O, ΔE 24.9 ± 0.6 kcal/mol   barrier 49.3 ± 0.6 kcal/mol
* C[C@H]1CCO[C@]1(C)N, ΔE -12.0 ± 0.6 kcal/mol   barrier 57.6 ± 0.6 kcal/mol
* CC(=N)C(C)CCO, ΔE -1.8 ± 0.6 kcal/mol   barrier 76.4 ± 0.6 kcal/mol
* C[C@H]1[C@@H](CO)[C@]1(C)N, ΔE 13.1 ± 0.6 kcal/mol   barrier 80.7 ± 0.6 kcal/mol
* C=O.C[C@H]1C[C@@]1(C)N, ΔE 30.9 ± 0.6 kcal/mol   barrier 88.0 ± 2.1 kcal/mol
* C.CC(=C=N)CCO, ΔE 28.4 ± 0.6 kcal/mol   barrier 107.7 ± 0.6 kcal/mol